Lowest calculated barriers found (electronic energies, gas phase; products apart; closed-shell steps only; ±0.03 eV)

# C=N/C=N\C(=O)OC(=O)O
* O=C=N/C=N\COC(=O)O, activation energy 1.24 eV; ΔE -0.52 eV

---

# CC1(C)[C@@H]2NC[C@@]1(C)S2
* CC(=S)CNC=C(C)C, activation energy 1.66 eV; ΔE +0.26 eV
* CC1(C)C=NCC1(C)S, activation energy 1.79 eV; ΔE -0.49 eV
* CSC1(C)CNC=C1C, activation energy 2.84 eV; ΔE -0.35 eV
* CC(C)C1(C)CN=CS1, activation energy 4.12 eV; ΔE -0.74 eV

---

# CCCN(CC)C(=O)Cl
* C=C.CCC/N=C(/O)Cl, activation energy 2.74 eV; ΔE +1.69 eV
* C=CC.CC/N=C(/O)Cl, activation energy 2.76 eV; ΔE +1.57 eV
* C=C.CCC/N=C(\O)Cl, activation energy 3.32 eV; ΔE +1.90 eV
* CCCCl.CCN=C=O, activation energy 3.59 eV; ΔE +0.63 eV
* C=CC.CCNC(=O)Cl, activation energy 3.62 eV; ΔE +0.79 eV
* C=C.CCCNC(=O)Cl, activation energy 3.64 eV; ΔE +0.90 eV
* CCN1CCCC1(O)Cl, activation energy 3.87 eV; ΔE +0.33 eV
* C/C=N\CCC.O=CCl, activation energy 4.04 eV; ΔE +1.58 eV
* C/C=N\C(=O)Cl.CCC, activation energy 4.64 eV; ΔE +1.02 eV